Loss of acetylene, calculated (gas phase, electronic energies; products apart; closed-shell steps only)

barrier, reaction energy in kcal/mol
C=CN(CC)/C(Cl)=N/C>>C#C.CC/N=C(/Cl)NC  78.8 ± 0.6  43.8 ± 0.6
C=CN(C)/C(C=N)=N/O>>C#C.C/N=C(\C=N)NO  72.0 ± 0.7  42.7 ± 0.6
C=CC(C)(C=C)NSC>>C#C.C/C=C(\C)NSC  70.9 ± 0.6  32.5 ± 0.6
C#COPO>>C#C.O=PO  88.2 ± 2.0  -19.0 ± 0.3
C=CN(C)C(=O)CCF>>C#C.C/N=C(/O)CCF  75.1 ± 0.7  51.0 ± 0.6
C#CC/C=C(\N)CN>>C#C.C=CC(=N)CN  57.8 ± 0.6  26.3 ± 0.6